Easiest reactions found, calculated (gas phase, electronic energies; reactants and products apart; closed-shell steps only; machine-learned potential)

**Br.C=CCC[Si](C)(C)Cl**

| product | barrier (kcal/mol) | reaction energy (kcal/mol) |
|---|---|---|
| CC(Br)CC[Si](C)(C)Cl | 29.7 ± 0.6 | -23.8 ± 0.7 |
| C[Si](C)(Cl)CCCCBr | 37.5 ± 0.6 | -21.4 ± 0.7 |
| C=CCC.C[Si](C)(Cl)Br | 39.5 ± 0.6 | -24.9 ± 0.6 |
| C=CCC[Si](C)(Br)CCl.[H][H] | 71.6 ± 0.6 | 21.5 ± 0.6 |

---

**S=C[SiH2]N1CC(=S)S1**

| product | barrier (kcal/mol) | reaction energy (kcal/mol) |
|---|---|---|
| S=C/C=[N+](\[S-])[SiH2]C=S | 46.1 ± 0.6 | 3.1 ± 0.6 |
| C=N[SiH2]C=S.S=C=S | 47.5 ± 2.1 | -9.1 ± 0.6 |
| S=C[SiH]1NCC(=S)S1 | 57.8 ± 2.1 | -50.9 ± 0.6 |

---

**C=CC=C.CN(C)C[Si](C)(C)Cl**

| product | barrier (kcal/mol) | reaction energy (kcal/mol) |
|---|---|---|
| C/C=C\CCN(C)C[Si](C)(C)Cl | 45.0 ± 2.2 | -22.3 ± 0.8 |

---

**C#N.C[Si](C)(Cl)CBr**

| product | barrier (kcal/mol) | reaction energy (kcal/mol) |
|---|---|---|
| CBr.C[Si](C)(Cl)C#N | 72.9 ± 0.6 | -8.9 ± 0.6 |
| C[Si](C)(Cl)C(Br)C=N | 89.8 ± 0.6 | -9.1 ± 0.6 |

---

**CC1(P)CN1**

| product | barrier (kcal/mol) | reaction energy (kcal/mol) |
|---|---|---|
| CC(=P)CN | 45.4 ± 0.4 | -11.8 ± 0.3 |
| C=C(P)CN | 67.6 ± 0.4 | -8.3 ± 0.4 |
| C/N=C(/C)P | 67.7 ± 0.3 | -11.1 ± 0.4 |
| CC1=NC1.P | 69.0 ± 0.3 | 27.9 ± 0.3 |
| CC1(C)NP1 | 76.1 ± 2.0 | -15.6 ± 0.4 |
| C[C@]12N[C@H]1[PH3]2 | 105.0 ± 2.0 | 68.6 ± 0.4 |

---

**C#CCC[Si](C)(C)Cl.CBC**

| product | barrier (kcal/mol) | reaction energy (kcal/mol) |
|---|---|---|
| C=C(CC[Si](C)(C)Cl)B(C)C | 5.5 ± 0.8 | -47.6 ± 0.8 |
| C#CCC[Si](C)(Cl)CB(C)C.[H][H] | 28.9 ± 0.8 | -1.4 ± 0.8 |
| CB(C)/C=C\CC[Si](C)(C)Cl | 30.9 ± 0.8 | -46.7 ± 0.8 |
| C.C#CCC(BC)[Si](C)(C)Cl | 38.9 ± 0.8 | -5.2 ± 0.8 |
| C.C#CC[C@H](B(C)C)[Si@@H](C)Cl | 94.7 ± 0.8 | -5.0 ± 0.8 |